Calculated reactions, lowest barriers found (gas phase, no zero-point energy; relative to separate molecules; products apart, ions in contact; closed-shell steps only; machine-learned potential)

reaction, barrier, reaction energy (kJ/mol)
N[C@@H]1C[C@@H](N)C1(N)Cl -> Cl.N=C1[C@H](N)C[C@H]1N | 101 ± 2 | +88 ± 2
N[C@@H]1C[C@@H](N)C1(N)Cl -> C[C@@H](N)[C@](N)(Cl)C=N | 299 ± 9 | -19 ± 2
N[C@@H]1C[C@@H](N)C1(N)Cl -> C=CN.N/C=C(\N)Cl | 303 ± 9 | +90 ± 2
N[C@@H]1C[C@@H](N)C1(N)Cl -> C[C@@H](N)[C@@](N)(Cl)C=N | 383 ± 2 | -17 ± 2
N[C@@H]1C[C@@H](N)C1(N)Cl -> N=CC[C@@H](N)[C@@H](N)Cl | 383 ± 3 | -13 ± 2
S[SiH2]C1=C(COCl)CCC1 -> Cl.S[SiH]1OCC2=C1CCC2 | 151 ± 3 | -301 ± 3
S[SiH2]C1=C(COCl)CCC1 -> ClOC[C@@H]1CCC[C@]12[SiH2]S2 | 217 ± 3 | +43 ± 3
N#CS/C(Br)=C1/OCCC1N -> C#N.NC1=C(C(=S)Br)OCC1 | 198 ± 4 | +32 ± 3
N#CS/C(Br)=C1/OCCC1N -> CCO/C(C=N)=C(\Br)SC#N | 448 ± 3 | +79 ± 3
C/N=C(/[SiH3])OC(C)C -> CNC(=[SiH2])OC(C)C | 235 ± 2 | +78 ± 2
C/C=C(\Cl)SC.P/C=C/CSCl -> CC[C@@](Cl)(SC)[C@@H](C=P)CSCl | 114 ± 4 | -91 ± 4
C/C=C(\Cl)SC.P/C=C/CSCl -> CS[C@@H](Cl)[C@H](C)[C@@H](C=P)CSCl | 127 ± 4 | -90 ± 4
C=CCSC=S.COCSS -> COCSSC(C)CSC=S | 190 ± 3 | -123 ± 3
C=CCSC=S.COCSS -> COCSSCCCSC=S | 210 ± 3 | -103 ± 3
C[C@@]12C[C@@]1(C)C2=O -> C=C(C)C(C)=C=O | 189 ± 1 | -86 ± 1
C[C@@]12C[C@@]1(C)C2=O -> C=C1CC(C)=C1O | 239 ± 1 | -26 ± 1
C=C(CCO)C(=N)[O-] -> N/C([O-])=C1/CCOC1 | 144 ± 2 | +81 ± 2
C=C(CCO)C(=N)[O-] -> C=C([CH-]CO)C(N)=O | 193 ± 3 | +112 ± 2
C=C(CCO)C(=N)[O-] -> [O-]C1=C(CCO)CN1 | 245 ± 2 | +114 ± 2
C=C(CCO)C(=N)[O-] -> C=C.C=C([O-])C(N)=O | 263 ± 3 | +61 ± 2
NSC=C=C1CON=C1Cl -> [NH-]/[S+]=C\C=C1\CON=C1Cl | 152 ± 3 | 0 ± 3
NSC=C=C1CON=C1Cl -> N/C(C=S)=C1/CON=C1Cl | 179 ± 3 | -117 ± 3
NSC=C=C1CON=C1Cl -> NS/C=C1/C/C1=C(/Cl)N=O | 278 ± 3 | +136 ± 3
NSC=C=C1CON=C1Cl -> [NH-]/[S+]=C/C=C1/CON=C1Cl | 315 ± 9 | +11 ± 3
NSC=C=C1CON=C1Cl -> ClC1=NOCC1C1=CSN1 | 321 ± 3 | -17 ± 3
CC#CC=C=NO -> CC#CCC#[N+][O-] | 256 ± 2 | -22 ± 2
CC#CC=C=NO -> C=C=C=C/C=N/O | 273 ± 2 | -35 ± 2
CC(C)=CC#CP -> CC(C)=CC1=[PH]=C1 | 203 ± 9 | +18 ± 2
CC(C)=CC#CP -> C=C(C)C=C=CP | 218 ± 2 | +21 ± 2
O[C@@]12CCC[C@@H]1CO2 -> O=C1CCCC1CO | 164 ± 1 | -58 ± 1
O[C@@]12CCC[C@@H]1CO2 -> C=CCCCC(=O)O | 213 ± 1 | -62 ± 1
O[C@@]12CCC[C@@H]1CO2 -> C=O.OC1=CCCC1 | 242 ± 1 | +82 ± 1
O[C@@]12CCC[C@@H]1CO2 -> O=C1CCCCCO1 | 309 ± 1 | -80 ± 1
O[C@@]12CCC[C@@H]1CO2 -> CCCC1COC1=O | 329 ± 1 | -30 ± 1
O[C@@]12CCC[C@@H]1CO2 -> C1=C2OCC2CC1.O | 353 ± 1 | +166 ± 1